Calculated reactions, lowest barriers found (electronic energies, gas phase; products apart; machine-learned potential, ±0.6 kcal/mol)

{"reactant": "CC(C)PC(=O)CPO", "reactions_kcal_mol": [{"product": "CC(C)/P=C(/O)CPO", "barrier": 48.7, "reaction_energy": 9.1, "type": "[1,3] hydrogen shift"}, {"product": "CC(C)PC(=O)C=P.O", "barrier": 53.4, "reaction_energy": 30.8, "type": "loss of water"}, {"product": "CC(C)PC1CP(O)O1", "barrier": 55.8, "reaction_energy": -8.3}, {"product": "CC(=O)PC(C)C.O=P", "barrier": 73.5, "reaction_energy": 25.7}, {"product": "CC(C)P=C=O.CPO", "barrier": 75.2, "reaction_energy": 14.1}]}